Calculated reaction path (electronic energies, gas phase; from a machine-learned potential, ±0.6 kcal/mol)

CO/C=C(/C)C(C)N → C=C/C(C)=C\OC.N (loss of ammonia)

Reactant (Å):
C 1.9 0.6 -2.1
O 1.3 0.4 -0.9
C -0.1 0.3 -1.0
C -0.9 0.0 0.0
C -2.4 -0.1 -0.2
C -0.4 -0.1 1.4
C 0.3 -1.4 1.7
N 0.5 1.0 1.9
H 3.0 0.7 -1.9
H 1.6 1.6 -2.6
H 1.8 -0.2 -2.8
H -0.5 0.3 -2.1
H -2.7 -1.1 0.1
H -2.6 -0.1 -1.3
H -3.0 0.6 0.3
H -1.3 -0.0 2.1
H 1.2 -1.5 1.0
H -0.4 -2.2 1.4
H 0.6 -1.5 2.7
H 1.3 1.1 1.3
H -0.0 1.9 1.8

Transition state (Å), 77.3 kcal/mol above it:
C 1.8 -1.0 -2.5
O 1.2 -0.9 -1.2
C 0.1 -0.1 -1.2
C -0.6 0.2 -0.1
C -1.9 1.1 -0.3
C -0.4 -0.3 1.3
C 0.8 -0.9 1.8
N -0.5 1.0 2.3
H 2.5 -1.7 -2.4
H 2.2 -0.0 -2.8
H 1.0 -1.3 -3.2
H -0.2 0.4 -2.1
H -2.8 0.6 0.1
H -2.0 1.3 -1.4
H -1.8 2.1 0.2
H -1.3 -0.9 1.6
H 1.7 -0.9 1.1
H 0.7 -1.9 2.2
H 0.4 0.4 2.7
H -0.3 1.9 1.9
H -1.3 1.0 2.9

Product (Å), at 11.3 kcal/mol:
C 2.0 -0.6 -2.4
O 1.3 -0.7 -1.2
C 0.1 -0.1 -1.2
C -0.8 -0.2 -0.2
C -2.1 0.5 -0.4
C -0.6 -1.0 1.0
C 0.5 -1.6 1.5
N -0.5 2.1 2.4
H 3.0 -1.1 -2.2
H 2.2 0.4 -2.7
H 1.5 -1.2 -3.2
H -0.1 0.5 -2.1
H -2.9 -0.2 -0.3
H -2.2 1.0 -1.3
H -2.2 1.2 0.4
H -1.5 -1.1 1.6
H 1.4 -1.6 0.9
H 0.5 -2.2 2.4
H 0.0 1.3 2.0
H 0.1 2.9 2.3
H -0.5 1.9 3.4

Changing bonds at start, saddle and product (Å; atoms numbered as listed): C6-N8 1.47, 1.63, 3.43; C7-H19 1.09, 1.70, 3.03; N8-H19 2.65, 1.15, 1.01